Computed reactions, easiest found (gas phase, electronic energies; reactants and products apart; closed-shell steps only)

reaction, barrier, reaction energy (kcal/mol)
C=CC=C.OCCl >> C=CCC.O=CCl  38.3 ± 0.5  -11.8 ± 0.5
C=CC=C.OCCl >> C=CC(C)OCCl  49.6 ± 0.5  -16.1 ± 0.5
C=CC=C.OCCl >> C/C=C\COCCl  51.6 ± 0.5  -12.8 ± 0.5
C=CC=C.OCCl >> C/C=C\CC(O)Cl  54.3 ± 2.1  -25.4 ± 0.5
C=CC=C.OCCl >> C=CCCOCCl  56.5 ± 0.5  -12.2 ± 0.5
CBC.CC(C)(C)CCl >> CB(C)CC(C)(C)CCl.[H][H]  31.0 ± 0.6  5.7 ± 0.6
CBC.CC(C)(C)CCl >> CB(C)C(Cl)C(C)(C)C.[H][H]  35.4 ± 0.6  4.2 ± 0.6
CBC.CC(C)(C)CCl >> C.CBCC(C)(C)CCl  40.9 ± 0.6  -0.6 ± 0.6
CBC.CC(C)(C)CCl >> CB(C)Cl.CC(C)(C)C  46.9 ± 0.6  -39.0 ± 0.6
COC(=O)/C=N/S >> COC(=O)/C=[NH+]/[S-]  49.4 ± 0.5  0.2 ± 0.5
COC(=O)/C=N/S >> COC(=O)CN=S  67.1 ± 0.6  17.5 ± 2.1
C=CC(=O)CN.CON1CP1F >> NC/C(O)=C/CCON1CP1F  56.7 ± 0.8  -16.3 ± 0.9
C[C@@]1(/C=N\N)[C@@H]2NN21 >> CC(/C=N\N)=N\C=N  19.5 ± 0.6  -58.9 ± 0.6
C[C@@]1(/C=N\N)[C@@H]2NN21 >> CC1(C2N=N2)CN1N  52.2 ± 2.2  -5.3 ± 0.6
C[C@@]1(/C=N\N)[C@@H]2NN21 >> CC1(/C=N\N)[C-]2N[NH+]21  56.6 ± 0.6  45.4 ± 0.6
CCC(O)/C(CN)=N/C >> CC/C(O)=C(/CN)NC  68.7 ± 0.6  1.3 ± 0.6
CCC(O)/C(CN)=N/C >> C/C=C/C(CN)=N/C.O  73.8 ± 0.6  13.3 ± 0.6
CCC(O)/C(CN)=N/C >> CCC(O)/C(=C\N)NC  92.4 ± 0.6  1.7 ± 0.6
CCC(O)/C(CN)=N/C >> C/N=C(/C=O)CN.CC  94.2 ± 0.6  15.0 ± 0.6
CCC(O)/C(CN)=N/C >> C/N=C\CN.CCC=O  99.5 ± 0.7  20.1 ± 0.6
ON[C@@H]1NN[C@H](F)[C@H]1C=S >> ON/C=N\NC(F)/C=C\S  27.9 ± 0.7  10.4 ± 0.7
ON[C@@H]1NN[C@H](F)[C@H]1C=S >> O/N=C/NNC(F)/C=C/S  38.7 ± 0.7  3.4 ± 0.7
ON[C@@H]1NN[C@H](F)[C@H]1C=S >> F.ONC1NNC=C1C=S  42.5 ± 0.7  7.7 ± 0.7
ON[C@@H]1NN[C@H](F)[C@H]1C=S >> F.ON[C@@H]1NN=C[C@H]1C=S  44.6 ± 0.7  3.9 ± 0.7
ON[C@@H]1NN[C@H](F)[C@H]1C=S >> N=C1NN[C@H](F)[C@H]1C=S.O  66.1 ± 0.7  -27.9 ± 0.7
C1=CCC=C1.SCCl >> ClCSC1C=CCC1  27.3 ± 0.6  -21.0 ± 0.6
C1=CCC=C1.SCCl >> S[C@@H](Cl)[C@H]1C=CCC1  48.4 ± 0.6  -22.6 ± 0.6
C1=CCC=C1.SCCl >> S[C@@H](Cl)[C@@H]1C=CCC1  48.5 ± 0.6  -21.8 ± 0.6
C1=CCC=C1.SCCl >> ClCSC1CC=CC1  50.4 ± 0.6  -19.9 ± 0.6